Calculated reactions, lowest barriers found (electronic energies, gas phase; products apart; closed-shell steps only; machine-learned potential, ±2 kJ/mol)

reaction, barrier, reaction energy (kJ/mol)
CC/C(=C\S)C(N)N -> CC/C(C=S)=C/N.N | 232 | 4
CC/C(=C\S)C(N)N -> CC/C(C=N)=C\S.N | 252 | 33
CC/C(=C\S)C(N)N -> CCC(C=S)C(N)N | 272 | 3
CC/C(=C\S)C(N)N -> C.C=C(C=S)C(N)N | 279 | 73